Isomers by computed energy, kcal/mol (gas phase, electronic energies; best shapes found; ±0.6 kcal/mol)

| isomer | energy |
|---|---|
| C=C1C(Cl)=COC1(C)C | 0.0 |
| C=C1/C(=C\Cl)OC1(C)C | 20.7 |
| C=C(C#CCl)C(C)(C)O | 34.4 |
| C[C@]1(C#CCl)C[C@@]1(C)O | 44.5 |
| CC1=C=C(Cl)OC1(C)C | 47.0 |